Loss of hydrogen bromide, calculated (gas phase, no zero-point energy; products apart; closed-shell steps only; from a machine-learned potential)

(barrier, reaction energy; eV)
O[C@]1(Br)C[C@H]2CC=C21 | Br.O=C1CC2CC=C12 | 1.22 ± 0.03 | 0.30 ± 0.02
SCC=C=CBr | Br.C#C/C=C/S | 2.26 ± 0.02 | 0.68 ± 0.02
CO/C(C=O)=C(\O)CBr | Br.C=C(O)C(=C=O)OC | 2.21 ± 0.03 | 1.42 ± 0.03
COCC=C=CCBr | Br.C=CC#CCOC | 2.05 ± 0.02 | 0.84 ± 0.02
CC#CC(Br)=C=C(C)CCl | Br.C=C(C#CC#CC)CCl | 1.86 ± 0.03 | 0.59 ± 0.03
BCC/C(C)=C(\O)Br | BCCC(C)=C=O.Br | 1.84 ± 0.03 | 0.54 ± 0.03
C[C@H]1C=N[C@@](C)(Br)O1 | Br.C=C1N=CC(C)O1 | 1.27 ± 0.02 | 0.87 ± 0.03
CSC1(Br)CNC1 | Br.CSC1=CNC1 | 1.61 ± 0.02 | 0.96 ± 0.02
C=N[SiH2]C(F)(Br)CC | Br.C=N/[SiH]=C(\F)CC | 2.82 ± 0.09 | 1.90 ± 0.03
C=C(Cl)/C=C(/C)Br | Br.C=C=CC(=C)Cl | 2.99 ± 0.02 | 1.34 ± 0.02
C[C@]1(S)CC[C@H]1Br | Br.CC1(S)C=CC1 | 2.53 ± 0.02 | 1.14 ± 0.02
OC(Br)C(=S)Br | Br.O=CC(=S)Br | 1.75 ± 0.02 | 0.63 ± 0.02